Easiest reactions found, calculated (gas phase, no zero-point energy; reactants and products apart; closed-shell steps only)

product, barrier, reaction energy (kJ/mol)

**C=P.CC(Cl)B(O)O**
CC(Cl)B(O)CPO	99 ± 2	-20 ± 2
CPOB(O)C(C)Cl	137 ± 2	-138 ± 2  (addition)
CC(Cl)PCB(O)O	178 ± 2	-122 ± 2
CPC(C)(Cl)B(O)O	269 ± 3	-123 ± 2  (addition)


**COC(=O)C(C)Cl**
C=CC(=O)OC.Cl	257 ± 2	69 ± 2  (loss of hydrogen chloride)
CO/C(O)=C(/C)Cl	311 ± 2	115 ± 2  ([1,3] hydrogen shift)
COC(=O)CCCl	328 ± 2	-6 ± 2
COC(C)C(=O)Cl	342 ± 2	53 ± 2
C=CCl.CO[C]O	368 ± 2	304 ± 2
C[C@H](Cl)[C@]1(O)CO1	388 ± 2	109 ± 2
C=O.CC(Cl)[C]O	456 ± 2	338 ± 2  (loss of formaldehyde)


**F.O=CCCCl**
OC(F)CCCl	140 ± 2	-51 ± 2  (addition)
O=C(F)CCCl.[H][H]	263 ± 2	17 ± 2
CCCl.O=CF	276 ± 2	-15 ± 2


**C=CN(C)C.CC(Cl)C(F)(F)F**
C[C@H](N(C)C)[C@](C)(Cl)C(F)(F)F	190 ± 4	-69 ± 4  (addition)
C[C@H](C[C@@H](Cl)N(C)C)C(F)(F)F	262 ± 4	-123 ± 4